Computed reactions and barriers (electronic energies, gas phase; relative to separate molecules; products in contact; from a machine-learned potential)

CSCC(Cl)[OH:3].C[C:1](C)=[C:2]=CCl>>CSCC(Cl)[O:3][C:1](C)(C)/[CH:2]=C\Cl
broken O3–H4; formed C1–O3, C2–H4
ΔE -98 ± 4 kJ/mol; Ea = 188 ± 4 kJ/mol

CC(C)=[C:1]=[CH:2]Cl.CSCC(Cl)[OH:3]>>CSC[C@@H](Cl)[O:3][C@H:2](Cl)[CH:1]=C(C)C
broken O3–H4; formed C1–H4, C2–O3
ΔE -124 ± 4 kJ/mol; Ea = 222 ± 4 kJ/mol

CSCC(Cl)[OH:3].C[C:1](C)=[C:2]=CCl>>CSCC(Cl)[O:3]/[C:2](=C\Cl)[CH:1](C)C
broken O3–H4; formed C1–H4, C2–O3
ΔE -107 ± 4 kJ/mol; Ea = 242 ± 4 kJ/mol

---

N[C@H:1]1[CH2:2][C@@:3]1(O)C=O>>N[CH2:1]/[CH:2]=[C:3](/O)C=O
broken C1–C3, C2–H4; formed C1–H4
ΔE -35 ± 2 kJ/mol; Ea = 205 ± 2 kJ/mol

N[C@H:1]1C[C@@:2]1(O)[CH:3]=O>>N[C@H:1]1C[C@H:2](O)[C:3]1=O
broken C1–C2, C3–H4; formed C1–C3, C2–H4
ΔE -7 ± 2 kJ/mol; Ea = 211 ± 2 kJ/mol

N[C@H]1[CH2:1][C@@:2]1(O)[CH:3]=O>>NC([CH3:1])[C:2](O)=[C:3]=O
broken C1–C2, C3–H4; formed C1–H4
ΔE +14 ± 2 kJ/mol; Ea = 222 ± 2 kJ/mol

N[C@H:1]1[CH2:2][C@@:3]1(O)C=O>>N/[C:1]([CH3:2])=[C:3](\O)C=O
broken C1–H4, C2–C3; formed C2–H4
ΔE -97 ± 2 kJ/mol; Ea = 241 ± 9 kJ/mol

---

F/C(Cl)=N/[CH:2]=[CH2:1].O[CH2:3]C1=[CH:4]C1S>>O/[CH:3]=C1\[C@@H](S)[C@@H:4]1[C@@H:2](/N=C(/F)Cl)[CH3:1]
broken C3–H5; formed C1–H5, C2–C4
ΔE -179 ± 4 kJ/mol; Ea = 134 ± 4 kJ/mol

F/C(Cl)=N/C=[CH2:1].OCC1=CC1[SH:2]>>FC(Cl)=[N+]=C[CH3:1].OCC1=CC1[S-:2]
broken S2–H3; formed C1–H3
ΔE +130 ± 9 kJ/mol; Ea = 143 ± 9 kJ/mol

F/[C:2](Cl)=N/C=[CH2:1].OCC1=CC1[SH:3]>>OCC1=C[C@@H]1[S:3][C@@:2](F)(Cl)/N=C/[CH3:1]
broken S3–H4; formed C1–H4, C2–S3
ΔE -106 ± 4 kJ/mol; Ea = 143 ± 4 kJ/mol

C=C/[N:1]=[C:2](/F)Cl.SC1C=C1C[OH:3]>>C=C[NH:1][C@:2](F)(Cl)[O:3]CC1=C[C@@H]1S
broken O3–H4; formed N1–H4, C2–O3
ΔE -80 ± 4 kJ/mol; Ea = 182 ± 4 kJ/mol

---

C#Cn1cc[cH:1][n:2]1.C/[C:3](Cl)=C(\N)[OH:4]>>C#CN1C=C[C@H:1]([C@@:3](C)(Cl)C(N)=[O:4])[NH:2]1
broken O4–H5; formed C1–C3, N2–H5
ΔE -43 ± 4 kJ/mol; Ea = 95 ± 4 kJ/mol